Addition, calculated (electronic energies, gas phase; relative to separate molecules; closed-shell steps only; from a machine-learned potential, ±0.8 kcal/mol)

barrier, reaction energy in kcal/mol
CON1NO1.O=C1C=C1 → CON1ON1C1(O)C=C1: 41.1, -11.7
C=CCPC.CN(O)C(P)Br → CPC[C@H](C)ON(C)[C@H](P)Br: 51.4, -21.3
C1=CC2=C(CC2)O1.F/C(S)=C(\S)Br → FC(=S)[C@](S)(Br)[C@@H]1COC2=C1CC2: 13.7, -22.9
CNC1=CCC1.NCC(N)O → CN[C@H]1CC[C@@H]1N[C@H](O)CN: 71.6, -16.6
C=C(CN)OC.FC1=NNO1 → CO[C@](C)(CN)[C@@]1(F)N=NO1: 21.9, -32.8
O=C(Cl)SC=S.OC/N=C/[SiH3] → O/C=N/[C@H]([SiH3])O[C@@H](Cl)SC=S: 34.1, -10.5